Calculated relative energies of isomers, eV (gas phase, no zero-point energy; best shapes found)

isomer,energy
CC(C=C=O)CN,0.00
NC[C@H]1C[C@@H]1C=O,0.20 ± 0.02
NC/C=C/C=C\O,0.25 ± 0.02
N/C=C/C/C=C/O,0.26 ± 0.02
NCC1C/C1=C/O,1.05 ± 0.02
O[C@H]1NC[C@H]2C[C@@H]21,2.37 ± 0.02
[NH3+]C[C-]1CC1C=O,3.13 ± 0.02

---

isomer,energy
CC1(C)COC(=N)O1,0.00
CCC1(C)OC=NO1,1.48 ± 0.02
CC1(C)COC=NO1,1.81 ± 0.02
C=C(C)CO/C=N\O,2.61 ± 0.02
CC(C)=COCN=O,3.22 ± 0.02
C=C(C)COCN=O,3.37 ± 0.02

---

isomer,energy
C=C1C(C)OCN1C=S,0.00
CC1=C2CSCN2CO1,0.19 ± 0.03
C=C1N2COC1(C)SC2,0.37 ± 0.03
C=[N+]1CSC/C1=C(\C)[O-],0.58 ± 0.03
C=C=C1CSCN1CO,1.08 ± 0.03
CC1OC=[N+]2CSC[C-]12,1.64 ± 0.03
C=C1OCN=C1C[SH+][CH2-],2.46 ± 0.03

---

isomer,energy
C=CCC(Cl)CN,0.00
NCC/C=C/CCl,0.07 ± 0.02
C=CC(CN)CCl,0.10 ± 0.02
NC[C@H]1C[C@@H]1CCl,0.25 ± 0.02
CC(CCl)[C-]1C[NH2+]1,2.62 ± 0.02
[NH3+]C[C-]1CC1CCl,3.19 ± 0.02

---

isomer,energy
CS(=O)CCN,0.00
[CH2-][S+](O)CCN,1.26 ± 0.02
C[S+](O)[CH-]CN,1.26 ± 0.02
[CH2-][S+](C)OCN,1.37 ± 0.02
C/S([O-])=C/C[NH3+],1.92 ± 0.02

---

isomer,energy
C=C=CC/C=C/C(=O)O,0.00
C#C[C@H]1C[C@H]1CC(=O)O,0.29 ± 0.02
C#C[C@H]1C[C@H]1C=C(O)O,1.36 ± 0.02

---

isomer,energy
CC(N)P(C)C,0.00
CP(C)CCN,0.03 ± 0.02
CC=P(C)(C)N,0.59 ± 0.02

---

isomer,energy
C=C(C)OC,0.00
C/C=C/OC,0.18 ± 0.01
C=CCOC,0.44 ± 0.01
COC1CC1,0.69 ± 0.01
C=[O+][CH-]CC,2.44 ± 0.01

---

isomer,energy
CS(=O)(=O)[C@H]1C[C@H]1O,0.00
CS(=O)(O)=CCC=O,1.14 ± 0.02
C=S(=O)(O)C1CC1O,2.12 ± 0.02
CS(=O)(O)=C1CC1O,2.40 ± 0.02

---

isomer,energy
CC1=C(Cl)CCOC1=N,0.00
C/N=C1/C=C(Cl)CCO1,0.41 ± 0.03
CNC1=C=C(Cl)CCO1,2.08 ± 0.03